Computed reactions, easiest found (gas phase, electronic energies; relative to separate molecules; machine-learned potential)

Start: COc1ncc(C)nn1.ClC1=CNCN1
  COC1=N[C@@H]([C@H]2NCN=C2Cl)[C@H](C)N=N1   barrier 36.6 ± 1.1 kcal/mol; energy change -9.2 ± 1.1 kcal/mol  (addition)
  CO[C@@H]1N=NC(C)=CN1[C@]1(Cl)C=NCN1   barrier 51.2 ± 2.3 kcal/mol; energy change 0.0 ± 1.1 kcal/mol  (addition)